Lowest calculated barriers found (electronic energies, gas phase; products apart)

# NCC/C(=N/O)c1ccc(C(F)(F)F)cc1
1. NCC/C(N=O)=C1\C=CC(C(F)(F)F)=CC1; barrier 50.7 ± 1.1 kcal/mol, ΔE 40.4 ± 2.3 kcal/mol  ([1,5] hydrogen shift)
2. NCCC1=NOC2CC(C(F)(F)F)=CC=C12; barrier 90.6 ± 1.2 kcal/mol, ΔE 16.9 ± 1.1 kcal/mol
3. C/C(=N/O)c1ccc(C(F)(F)F)cc1.C=N; barrier 103.1 ± 1.1 kcal/mol, ΔE 21.8 ± 1.1 kcal/mol


# C=CCC/C=N\O
1. C=CCN(O)C=C; barrier 48.6 ± 0.5 kcal/mol, ΔE 16.5 ± 0.5 kcal/mol  ([3,3] sigmatropic shift)
2. C1=NOCCCC1; barrier 67.7 ± 0.5 kcal/mol, ΔE -3.5 ± 0.5 kcal/mol
3. C=C=NO.C=CC; barrier 73.8 ± 0.5 kcal/mol, ΔE 38.2 ± 0.5 kcal/mol  (loss of propene)
4. C=CCC[C]NO; barrier 77.0 ± 0.5 kcal/mol, ΔE 41.1 ± 0.5 kcal/mol  ([1,2] hydrogen shift)
5. C=CCCC(=N)O; barrier 88.0 ± 0.5 kcal/mol, ΔE -41.3 ± 0.5 kcal/mol